Calculated relative energies of isomers, kcal/mol (gas phase, electronic energies; best shapes found; machine-learned potential, ±0.6 kcal/mol)

[BH2-]1CC=[NH+]C1 < CC1=[NH+]C[BH2-]1 < CC1[BH2-]C=[NH+]1 < CC1BCN1
0.0, 3.2, 9.4, 10.9

---

OCC1(S)CCSC1 < CCSC/C(S)=C\O < CCSCC(=S)CO < CCS/C=C(/S)CO < CCSCC1(S)CO1
0.0, 15.9, 16.3, 17.4, 31.2